Addition: 15 computed examples (gas phase, no zero-point energy; relative to separate molecules; closed-shell steps only)

reaction energy in kcal/mol
C=CNCCF.NC(=S)C(=O)F → NC(SC/C=N\CCF)C(=O)F: -4.6 ± 0.8
C=C1NC1S.S=c1[nH][nH]scno1 → S=C1NNSCN(CC2=NC2S)O1: -20.3 ± 0.9
CO/C=C/NO.CS/N=C/O → COC(CNO)N(C=O)SC: -32.2 ± 0.8
CN1C=CSC1.OCNO → CN1CSCC1ONCO: -16.1 ± 0.7
BrC1=C[C@@H]2C[C@H]12.S=C1CN1 → Br[C@H]1[C@H]2C[C@H]2[C@@H]1SC1=NC1: -37.0 ± 0.7
C=C(C)C1=NC1.N/C=C(\F)NO → C/C(C[NH+]([O-])/C(F)=C/N)=C1\CN1: 4.8 ± 0.8
CC(=O)C(=O)Cl.NC(=O)C1CP1 → CC(O)(O/C(N)=C1\CP1)C(=O)Cl: 21.3 ± 0.8
C=C=c1ooooc1=C.[SiH3]CC1=CN1 → C=C=C1OOOO[C@@]1(C)[C@@H]1N=C1C[SiH3]: -65.1 ± 1.0
F/C=C1/NS1.OOC1(O)CN1 → OO[C@@]1(O[C@@H](F)[C@H]2NS2)CN1: -35.1 ± 0.8
N=CC/C=C/O.O=NPC=S → N=CC/C=C/OSCPN=O: -5.6 ± 2.1
C=CC(=C)Br.N=C(N)CF → C=C(Br)CCNC(=N)CF: -17.9 ± 0.7
C=C(O)CC=S.O=C1NN2CN12 → O=C(CC=S)CC1(O)NN2CN21: -15.5 ± 0.8
C/N=N/C=O.NC#CC(=O)S → CNN(C=O)C(=C=N)C(=O)S: -41.9 ± 0.8
C/N=C(/C)C#N.CB1CC=CC1 → CB1C=C[C@@H](N(C)[C@H](C)C#N)C1: -15.9 ± 0.8
C=C1NC1S.S=c1[nH][nH]scno1 → S[C@@H]1N=C1C[C@]1(S)NNSC=NO1: -18.3 ± 0.9